Computed barriers and reaction energies (gas phase, electronic energies; reactants and products apart)

reactant: CO/C(=N/[C:1](SN)=[O:2])C(C)[NH2:3]
product: COC1=N[C@@:1](SN)([OH:2])[NH:3][C@H]1C
bonds: broken N3–H4; formed C1–N3, O2–H4
barrier: 40.9 ± 0.8 kcal/mol
reaction energy: +4.5 ± 0.8 kcal/mol

reactant: CO/C(=N/[C:1](=O)[S:2]N)C(C)[NH2:3]
product: COC1=N[C:1](=O)[NH:3]C1C.N[SH:2]
bonds: broken C1–S2, N3–H4; formed C1–N3, S2–H4
barrier: 41.5 ± 0.8 kcal/mol
reaction energy: +2.8 ± 0.8 kcal/mol

reactant: CO/[C:1](=N/C(SN)=[O:2])C(N)[CH3:3]
product: CO[C@:1]1(/N=C(/SN)[OH:2])[C@@H](N)[CH2:3]1
bonds: broken C3–H4; formed C1–C3, O2–H4
barrier: 60.1 ± 0.8 kcal/mol
reaction energy: +33.5 ± 0.8 kcal/mol

reactant: CO/[C:1](=N/[C:2](=O)[S:3][NH2:4])C(C)N
product: CO[C@@H:1](N=[C:2]=O)[C@H](C)N.[S:3]=[NH:4]
bonds: broken C2–S3, N4–H5; formed C1–H5
barrier: 60.5 ± 0.8 kcal/mol
reaction energy: +45.5 ± 2.1 kcal/mol

* * *

reactant: C=CN=[NH:2].CC1(C)O[C:1]1=S
product: C=C/N=[NH+:2]\[C:1]1([S-])OC1(C)C
bonds: formed C1–N2
barrier: 15.0 ± 0.7 kcal/mol
reaction energy: +5.5 ± 0.7 kcal/mol

reactant: C(N=[NH:4])=[CH2:3].CC1(C)O[C:1]1=[S:2]
product: CC1(C)O[C:1]12[S:2][CH2:3]C=N[NH:4]2
bonds: formed C1–N4, S2–C3
barrier: 18.4 ± 0.7 kcal/mol
reaction energy: -35.2 ± 0.7 kcal/mol

reactant: CC1(C)O[C:1]1=S.N=NC=[CH2:2]
product: CC1(C)O[C:1]1([S-])[CH2:2]C=[N+]=N
bonds: formed C1–C2
barrier: 38.2 ± 2.1 kcal/mol
reaction energy: +23.6 ± 2.1 kcal/mol

reactant: C(N=[NH:3])=[CH2:2].CC1([CH3:1])OC1=S
product: CC1([CH2:1][CH2:2]/C=N\[NH2:3])OC1=S
bonds: broken C1–H4; formed C1–C2, H4–N3
barrier: 40.7 ± 0.8 kcal/mol
reaction energy: -26.1 ± 0.7 kcal/mol

reactant: C=CN=[NH:3].CC1(C)[O:1][C:2]1=S
product: C=C/N=[N:3]\[C:2](=S)C(C)(C)[OH:1]
bonds: broken O1–C2, N3–H4; formed O1–H4, C2–N3
barrier: 50.9 ± 2.1 kcal/mol
reaction energy: -24.8 ± 0.7 kcal/mol

reactant: C=C[N:3]=[NH:4].C[C:1]1(C)O[C:2]1=S
product: C=C[N:3]1[C:1](C)(C)O[C:2](=S)[NH:4]1
bonds: broken C1–C2; formed C1–N3, C2–N4
barrier: 59.2 ± 2.1 kcal/mol
reaction energy: -49.2 ± 0.7 kcal/mol